Loss of methane, calculated (gas phase, no zero-point energy; products apart, ions in contact; closed-shell steps only; machine-learned potential)

barrier, reaction energy in kcal/mol
CP/C(C)=C(\C)S>>C.C=C(S)C(C)=P  73.8 ± 0.5  25.0 ± 0.5
CC(=O)CC(N)C/C=C(\C)S>>C.CC(=O)CC(N)CC=C=S  80.6 ± 0.8  22.0 ± 0.8
C/C=C(\CC)C(=S)Cl>>C.C=CC(=C)C(=S)Cl  82.4 ± 0.6  25.0 ± 0.6
CC(=O)C/C(C)=[NH+]/C(C)(C)C>>C.CC(=O)CC(C)=[N+]=C(C)C  85.0 ± 0.8  23.0 ± 0.8
C[C@@H]1CC=C(O)[C@@H](C)[C@]1(C)S>>C.C[C@@H]1C=CC(O)=C[C@]1(C)S  86.5 ± 0.8  20.4 ± 0.8
CC(=O)NCN(C=O)C[SiH3]>>C.O=C=NCN(C=O)C[SiH3]  87.7 ± 0.7  19.9 ± 0.7
CC(=O)NCN(C=O)CO>>C.O=C=NCN(C=O)CO  89.0 ± 0.7  19.2 ± 0.7
CCCCC(=O)COC>>C.CCCCC(=O)C=O  90.1 ± 2.0  1.6 ± 0.4
CC(=O)NCN(C=O)CCN>>C.NCCN(C=O)CN=C=O  90.1 ± 0.8  19.8 ± 0.8
COCCN(C)C=O>>C.CN(C=O)CC=O  90.8 ± 2.1  0.6 ± 0.6
COCN(C=O)COC(C)=O>>C.CC(=O)OCN(C=O)C=O  91.5 ± 2.1  -7.8 ± 0.8
CN(C=O)CN>>C.NCN=C=O  97.0 ± 0.4  5.4 ± 0.4
CC(=N)/C=C\C(C)(C)C>>C.CC(C)(C)/C=C\C#N  98.1 ± 0.7  0.2 ± 0.6